Calculated reaction path (electronic energies, gas phase; from a machine-learned potential, ±3 kJ/mol)

COC(C)P(C)C#CN → C=COC.CP=C=CN

21
reactant, positions in Å
C 2.071 1.750 0.108
O 0.907 0.974 0.293
C 0.130 0.837 -0.884
C 0.797 -0.048 -1.924
P -1.556 0.182 -0.465
C -1.936 1.214 1.003
C -1.126 -1.339 0.291
C -0.910 -2.446 0.744
N -0.605 -3.674 1.211
H 2.504 1.910 1.092
H 2.806 1.244 -0.522
H 1.831 2.720 -0.340
H -0.050 1.837 -1.309
H 1.746 0.372 -2.254
H 0.154 -0.153 -2.798
H 0.975 -1.036 -1.501
H -2.086 2.244 0.675
H -2.863 0.857 1.449
H -1.131 1.177 1.732
H -1.302 -4.379 1.035
H -0.272 -3.694 2.161

21
transition state, 221 kJ/mol above the reactant
C 1.715 2.367 -0.168
O 0.828 1.340 0.238
C 0.309 0.650 -0.850
C 0.980 -0.521 -1.231
P -1.866 0.251 -0.113
C -1.790 1.241 1.438
C -1.519 -1.316 0.386
C -0.642 -2.209 0.083
N -0.500 -3.574 -0.016
H 2.048 2.875 0.733
H 2.577 1.951 -0.696
H 1.211 3.082 -0.824
H -0.112 1.288 -1.622
H 1.944 -0.712 -0.778
H 0.814 -0.912 -2.225
H 0.299 -1.582 -0.432
H -1.690 2.294 1.177
H -2.731 1.110 1.971
H -0.958 0.943 2.069
H -1.241 -4.099 0.418
H 0.411 -3.919 0.237

21
product, +80 kJ/mol relative to the reactant
C 1.394 1.906 0.084
O 2.097 0.704 -0.187
C 1.823 0.165 -1.400
C 2.450 -0.920 -1.850
P -2.562 0.646 -0.093
C -2.323 1.619 1.471
C -1.566 -0.629 0.096
C -0.832 -1.728 0.040
N -1.240 -3.000 0.430
H 1.681 2.218 1.083
H 1.669 2.684 -0.632
H 0.316 1.738 0.049
H 1.047 0.664 -1.972
H 3.216 -1.404 -1.265
H 2.187 -1.319 -2.816
H 0.168 -1.678 -0.381
H -2.074 2.649 1.216
H -3.263 1.636 2.024
H -1.542 1.195 2.096
H -2.057 -3.016 1.017
H -0.500 -3.582 0.786

Changing bonds at start, saddle and product (Å; atoms numbered as listed): C3–P5 1.86, 2.33, 4.60; C4–H16 1.09, 1.49, 2.82; C8–H16 3.25, 1.24, 1.09